Easiest reactions found, calculated (electronic energies, gas phase; reactants and products apart)

C#[N+][O-].O=C=CC1CO1
→ C1=NO/C(=C\C2CO2)O1: barrier 87 ± 3 kJ/mol; ΔE = -161 ± 3 kJ/mol  ([3+2] cycloaddition)
→ O=C1/C=C/CO/C=N\O1: barrier 112 ± 3 kJ/mol; ΔE = -120 ± 3 kJ/mol

* * *

C#[N+][O-].C=C=O
→ O=C=C/C=N\O: barrier 81 ± 2 kJ/mol; ΔE = -161 ± 2 kJ/mol  (addition)
→ C=C1OC=NO1: barrier 87 ± 2 kJ/mol; ΔE = -153 ± 2 kJ/mol  ([3+2] cycloaddition)
→ CC(=O)C#[N+][O-]: barrier 162 ± 2 kJ/mol; ΔE = -115 ± 2 kJ/mol  (addition)
→ C=C(O)C#[N+][O-]: barrier 242 ± 2 kJ/mol; ΔE = -70 ± 2 kJ/mol  (addition)

* * *

C#[N+][O-].NC(=O)C=C=O
→ NC1=CC(=O)ON=CO1: barrier 88 ± 3 kJ/mol; ΔE = -94 ± 3 kJ/mol  ([4+3] cycloaddition)
→ NC(=O)/C=C1/OC=NO1: barrier 93 ± 3 kJ/mol; ΔE = -155 ± 3 kJ/mol  ([3+2] cycloaddition)
→ NC(=C=C=O)O/C=N\O: barrier 97 ± 3 kJ/mol; ΔE = 2 ± 3 kJ/mol  (addition)
→ NC1(C=C=O)OC=NO1: barrier 103 ± 3 kJ/mol; ΔE = -80 ± 3 kJ/mol  ([3+2] cycloaddition)
→ C#[N+]C(C(N)=O)C(=O)[O-]: barrier 151 ± 3 kJ/mol; ΔE = -169 ± 3 kJ/mol

* * *

C#[N+][O-].O=C=C[N+](=O)[O-]
→ O=C=C=[N+]([O-])O/C=N\O: barrier 125 ± 3 kJ/mol; ΔE = 17 ± 3 kJ/mol  (addition)

* * *

C#[N+][O-].CC(C)C=C=O
→ CC(C)/C=C1/OC=NO1: barrier 89 ± 3 kJ/mol; ΔE = -158 ± 3 kJ/mol  ([3+2] cycloaddition)
→ CC(C)C#CO/C=N\O: barrier 218 ± 3 kJ/mol; ΔE = 39 ± 3 kJ/mol  (addition)

* * *

C#[N+][O-].O=C=CC=O
→ O=C=CC1OC=NO1: barrier 75 ± 2 kJ/mol; ΔE = -119 ± 2 kJ/mol  ([3+2] cycloaddition)
→ O=C/C=C1/OC=NO1: barrier 79 ± 2 kJ/mol; ΔE = -153 ± 2 kJ/mol  ([3+2] cycloaddition)
→ O=C=CC=O.[C-]#[N+]O: barrier 148 ± 3 kJ/mol; ΔE = 61 ± 2 kJ/mol  (hydrogen shift, carried by another molecule)
→ C=[N+]([O-])OC=C=C=O: barrier 211 ± 2 kJ/mol; ΔE = 136 ± 2 kJ/mol  (addition)

* * *

C=C=O.c1ccoc1
→ C=C1O[C@H]2C=C[C@@H]1O2: barrier 97 ± 1 kJ/mol; ΔE = 18 ± 1 kJ/mol  ([4+2] cycloaddition)
→ O=C1C[C@H]2C=CO[C@@H]12: barrier 120 ± 2 kJ/mol; ΔE = -23 ± 1 kJ/mol  ([2+2] cycloaddition)
→ O=C1C[C@H]2OC=C[C@@H]12: barrier 145 ± 1 kJ/mol; ΔE = -38 ± 1 kJ/mol  ([2+2] cycloaddition)
→ O=C1C[C@H]2C=C[C@@H]1O2: barrier 146 ± 2 kJ/mol; ΔE = -54 ± 1 kJ/mol  ([4+2] cycloaddition)
→ CC(=O)c1ccco1: barrier 218 ± 2 kJ/mol; ΔE = -136 ± 1 kJ/mol  (addition)
→ O=C=CC1C=CCO1: barrier 228 ± 1 kJ/mol; ΔE = -8 ± 1 kJ/mol  (addition)
→ CC(=O)c1ccoc1: barrier 230 ± 2 kJ/mol; ΔE = -132 ± 1 kJ/mol  (addition)

* * *

NC=C=O.c1ccoc1
→ N[C@H]1C(=O)[C@@H]2OC=C[C@H]12: barrier 71 ± 3 kJ/mol; ΔE = -48 ± 3 kJ/mol  ([2+2] cycloaddition)
→ NC#COC1C=COC1: barrier 204 ± 3 kJ/mol; ΔE = 121 ± 3 kJ/mol  (addition)
→ O=C=CNC1C=CCO1: barrier 235 ± 3 kJ/mol; ΔE = -20 ± 3 kJ/mol  (addition)

* * *

CS(=O)C=C=O.c1ccoc1
→ C[S+](O)/C=C(/[O-])c1ccco1: barrier 110 ± 3 kJ/mol; ΔE = -55 ± 3 kJ/mol  (addition)
→ CS(=O)C1C(=O)C2C=CC1O2: barrier 121 ± 3 kJ/mol; ΔE = -64 ± 3 kJ/mol  ([4+2] cycloaddition)
→ C[S+]1C=C([O-])C2OC=CC2O1: barrier 126 ± 3 kJ/mol; ΔE = 18 ± 3 kJ/mol  ([4+2] cycloaddition)
→ C[S+](O)/C=C(/[O-])c1ccoc1: barrier 141 ± 3 kJ/mol; ΔE = -46 ± 3 kJ/mol  (addition)
→ CS(=O)C#COC1CC=CO1: barrier 209 ± 3 kJ/mol; ΔE = 129 ± 3 kJ/mol  (addition)
→ CS(=O)C#COC1C=COC1: barrier 213 ± 3 kJ/mol; ΔE = 146 ± 3 kJ/mol  (addition)

* * *

O=C=CCl.c1ccoc1
→ Cl/C=C1/O[C@H]2C=C[C@@H]1O2: barrier 56 ± 3 kJ/mol; ΔE = -17 ± 3 kJ/mol  ([4+2] cycloaddition)
→ O=C1[C@H](Cl)[C@@H]2C=CO[C@H]12: barrier 92 ± 3 kJ/mol; ΔE = -60 ± 3 kJ/mol  ([2+2] cycloaddition)
→ O=C1[C@H](Cl)[C@H]2C=C[C@@H]1O2: barrier 100 ± 3 kJ/mol; ΔE = -85 ± 3 kJ/mol  ([4+2] cycloaddition)
→ O=C(CCl)c1ccoc1: barrier 183 ± 3 kJ/mol; ΔE = -155 ± 3 kJ/mol  (addition)
→ O=C=C(Cl)C1C=CCO1: barrier 207 ± 3 kJ/mol; ΔE = -24 ± 3 kJ/mol  (addition)
→ ClC#COC1C=COC1: barrier 215 ± 3 kJ/mol; ΔE = 135 ± 3 kJ/mol  (addition)
→ ClC#COC1CC=CO1: barrier 221 ± 3 kJ/mol; ΔE = 116 ± 3 kJ/mol  (addition)

* * *

O=C=CO.c1ccoc1
→ O=C1[C@H](O)[C@H]2OC=C[C@@H]12: barrier 58 ± 2 kJ/mol; ΔE = -94 ± 2 kJ/mol  ([2+2] cycloaddition)
→ O=CC(=O)C1C=COC1: barrier 119 ± 2 kJ/mol; ΔE = -123 ± 2 kJ/mol  (addition)
→ OC#COC1C=COC1: barrier 204 ± 2 kJ/mol; ΔE = 120 ± 2 kJ/mol  (addition)

* * *

C=CCC=C=O.c1ccoc1
→ O=C=CC[C@H]1C[C@@H]2C=C[C@H]1O2: barrier 108 ± 2 kJ/mol; ΔE = -58 ± 2 kJ/mol  ([4+2] cycloaddition)
→ C=CC[C@H]1C(=O)[C@@H]2C=C[C@H]1O2: barrier 129 ± 2 kJ/mol; ΔE = -65 ± 2 kJ/mol  ([4+2] cycloaddition)
→ C=CCC#COC1C=COC1: barrier 215 ± 2 kJ/mol; ΔE = 126 ± 2 kJ/mol  (addition)
→ O=C=CC/C=C\C1C=CCO1: barrier 234 ± 2 kJ/mol; ΔE = -15 ± 2 kJ/mol  (addition)